Computed reactions and their energies (gas phase, electronic energies; reactants and products apart; closed-shell steps only; machine-learned potential)

C/C=C(\S)[C:1](C)([CH3:2])[Cl:3]>>C/C=C(\S)[C:1](C)=[CH2:2].[ClH:3]
broken C1-Cl3, C2-H4; formed Cl3-H4
energy change 18.1 ± 0.6 kcal/mol

CC(C)(Cl)/C(=[CH:1]/C)[SH:2]>>CC(C)(Cl)C([CH2:1]C)=[S:2]
broken S2-H3; formed C1-H3
energy change -1.0 ± 0.6 kcal/mol

CC(C)(Cl)/C(=C/[CH3:1])[SH:2]>>CC(C)(Cl)C(C=[CH2:1])=[S:2].[H:3][H:4]
broken C1-H3, S2-H4; formed H3-H4
energy change 34.7 ± 0.6 kcal/mol


c1cc([CH:3]2[CH2:1][CH2:2]2)ccn1>>c1cc(/[CH:3]=[CH:2]/[CH3:1])ccn1
broken C1-C3, C2-H4; formed C1-H4
energy change -8.9 ± 0.6 kcal/mol

c1cc([CH:2]2[CH2:1][CH2:3]2)ccn1>>c1cc([CH2:2][CH:3]=[CH2:1])ccn1
broken C1-C2, C3-H4; formed C2-H4
energy change -4.3 ± 0.6 kcal/mol

c1cc([CH:3]2[CH2:1][CH2:2]2)[cH:4]cn1>>C1=C/C(=[CH:3]/[CH:2]=[CH2:1])[CH2:4]C=N1
broken C1-C3, C2-H5; formed C4-H5
energy change 19.8 ± 0.6 kcal/mol

c1c[n:3]ccc1[CH:2]1C[CH2:1]1>>C1=C[N:3]2C=CC1=[CH:2]C[CH2:1]2
broken C1-C2; formed C1-N3
energy change 68.2 ± 0.6 kcal/mol


C[BH2-:3][O+:1]1C[CH:2]1CO>>C[BH:3][O:1]C[CH2:2]CO
broken O1-C2, B3-H4; formed C2-H4
energy change -64.4 ± 0.5 kcal/mol

C[BH2-:3][O+:2]1C(CO)[CH2:1]1>>C[BH:3][O:2]C(CO)[CH3:1]
broken C1-O2, B3-H4; formed C1-H4
energy change -67.3 ± 0.5 kcal/mol

C[BH2-][O+:2]1[CH2:1][CH:3]1[CH2:4]O>>C[BH2-][O+:2]=[CH2:1].O[CH:4]=[CH2:3]
broken C1-C3, O2-C3, C4-H5; formed C3-H5
energy change 8.3 ± 0.5 kcal/mol

OCC1[CH2:1][O+:2]1[BH2-:4][CH3:3]>>OCC([CH2:1][CH3:3])[O:2][BH2:4]
broken C1-O2, C3-B4; formed C1-C3
energy change -55.6 ± 0.5 kcal/mol


C1NCC([OH:1])O1.CC(=[CH2:2])[NH:3][CH:4]=[NH:5]>>C1NCC([OH:1])O1.CC([CH3:2])=[NH:3].[CH:4]#[N:5]
broken O1-H6, N3-C4, N5-H7; formed O1-H7, H6-C2
energy change 9.8 ± 0.8 kcal/mol


CC1C=[C:1]=C(S[O:2][N:3]=O)CN1>>CC1C=[C:1]([N:3]=O)C(=S=[O:2])CN1
broken O2-N3; formed C1-N3
energy change -47.5 ± 0.8 kcal/mol

C[CH:1]1[CH:2]=C=C([S:3][O:4][N:5]=O)C[NH:6]1>>C/[CH:1]=[N:6]/CC(C#[CH:2])=[S:3].[O-][NH+:5]=[O:4]
broken C1-C2, S3-O4, N6-H7; formed N5-H7
energy change 7.0 ± 0.8 kcal/mol


C[CH:1]([NH2:2])[P:3](C)C>>C[CH:1]=[NH:2].C[PH:3]C
broken C1-P3, N2-H4; formed P3-H4
energy change 21.3 ± 0.4 kcal/mol

CP(C)[CH:1]([CH3:2])[NH2:3]>>CP(C)[CH:1]=[CH2:2].[NH3:3]
broken C1-N3, C2-H4; formed N3-H4
energy change 15.4 ± 0.4 kcal/mol

C[CH:1]([NH2:2])[P:3](C)C>>C[CH:1]=[P:3](C)(C)[NH2:2]
broken C1-N2; formed N2-P3
energy change 13.6 ± 0.4 kcal/mol

CC([NH2:1])[P:2](C)[CH3:3]>>CC1[NH:1][P:2]1C.[CH4:3]
broken N1-H4, P2-C3; formed N1-P2, C3-H4
energy change 18.9 ± 0.4 kcal/mol

C[P:3](C)[CH:2](N)[CH3:1]>>C[P:3](C)[CH2:1][CH2:2]N
broken C1-H4, C2-P3; formed C1-P3, C2-H4
energy change 0.8 ± 0.4 kcal/mol


N#Cc1ccc([C@@H:3]2[CH2:1][C@H:2]2B(O)O)cc1>>N#Cc1ccc([C:3](=[CH2:1])[CH2:2]B(O)O)cc1
broken C1-C2, C3-H4; formed C2-H4
energy change -5.9 ± 1.0 kcal/mol

N#Cc1ccc([C@@H:3]2[CH2:1][C@H:2]2B(O)O)[cH:4]c1>>N#CC1=C[CH2:4]/C(=[CH:3]\[CH:1]=[CH:2]\B(O)O)C=C1
broken C1-H5, C2-C3; formed C4-H5
energy change 22.5 ± 1.0 kcal/mol


N[C@:1]12C=C[C@H:2](O1)[CH2:3][O:4]2>>N[c:1]1cc[cH:2]o1.[CH2:3]=[O:4]
broken C1-O4, C2-C3
energy change 6.5 ± 0.6 kcal/mol

N[C@@:1]12[CH:2]=C[C@@H:3](C[O:4]1)[O:5]2>>N[C:1]([CH:2]1C=[CH:3]C[O:4]1)=[O:5]
broken C1-O4, C3-O5; formed C2-O4
energy change -24.4 ± 0.6 kcal/mol

C1=C[C@:2]2([NH2:1])OC[C@H]1[O:3]2>>C1=C[C:2](=[NH:1])OCC1[OH:3]
broken N1-H4, C2-O3; formed O3-H4
energy change -12.2 ± 0.6 kcal/mol

N[C@@:1]12O[C@@H](C=[CH:2]1)C[O:3]2>>N[C:1]1=[C:2]=CC(C[OH:3])O1
broken C1-O3, C2-H4; formed O3-H4
energy change 29.7 ± 0.6 kcal/mol

C1=[CH:3][C@:2]2([NH2:1])OC[C@H]1O2>>C(C1CO[C:2](=[NH:1])O1)=[CH2:3]
broken N1-H4, C2-C3; formed C3-H4
energy change -7.8 ± 0.6 kcal/mol